Computed reactions and barriers (gas phase, no zero-point energy; products apart; machine-learned potential, ±0.7 kcal/mol)

CNO[C:1](C)([CH2:2]C=[O:3])[NH:4]C>>C(=[CH2:2])[OH:3].CNO/[C:1](C)=[N:4]\C
broken C1–C2, N4–H5; formed O3–H5
barrier 35 kcal/mol   energy change 21 kcal/mol

CN[O:1][C:2](C)(CC=O)[NH:3]C>>C/[C:2](CC=O)=[N:3]/C.CN[OH:1]
broken O1–C2, N3–H4; formed O1–H4
barrier 48 kcal/mol   energy change 16 kcal/mol

CN[O:1][C:2](C)(NC)[CH2:3]C=O>>CN/[C:2](C)=[CH:3]\C=O.CN[OH:1]
broken O1–C2, C3–H4; formed O1–H4
barrier 49 kcal/mol   energy change 4 kcal/mol

CNOC(C)([CH2:1]C=O)[NH:2]C>>CNOC(C)(/[CH:1]=C\[O-])[NH2+:2]C
broken C1–H3; formed N2–H3
barrier 50 kcal/mol   energy change 27 kcal/mol

CNC(C)(CC=O)[O:3][NH:2][CH3:1]>>CNC(C)(CC=O)[OH:3].[CH2:1]=[NH:2]
broken C1–H4, N2–O3; formed O3–H4
barrier 56 kcal/mol   energy change -18 kcal/mol